Calculated reactions, lowest barriers found (gas phase, electronic energies; reactants and products apart; from a machine-learned potential)

reaction, reaction energy, barrier (kcal/mol)
O=CC(F)CF.SC/C=C1\CO1 >> O[C@H](SC/C=C1\CO1)[C@H](F)CF  -17.1 ± 0.9  38.7 ± 0.9
C=C1PCSC1(C)C >> CC1(C)SCP2CC21  -7.5 ± 0.6  51.0 ± 2.1
C=C1PCSC1(C)C >> CC(C)=C1CSCP1  -0.9 ± 0.6  59.3 ± 2.1
C=C1PCSC1(C)C >> CC(C)=C(C)PC=S  16.3 ± 0.6  69.2 ± 0.6
C=C1PCSC1(C)C >> C=C1PCSCC1C  1.0 ± 0.6  90.4 ± 2.1
CC(N)C1=C(Cl)OO1 >> CC(N)C(=O)C(=O)Cl  -96.3 ± 0.6  11.6 ± 2.1
OCO[C@H]1C[C@H]1Cl >> C=O.O[C@H]1C[C@H]1Cl  17.1 ± 0.5  49.8 ± 0.5
OCO[C@H]1C[C@H]1Cl >> C=C(Cl)COCO  -8.8 ± 0.5  69.3 ± 0.5
OCO[C@H]1C[C@H]1Cl >> C/C(=C/Cl)OCO  -12.3 ± 0.5  69.7 ± 0.5
OCO[C@H]1C[C@H]1Cl >> C/C(Cl)=C\OCO  -11.5 ± 0.5  70.0 ± 0.5
OCO[C@H]1C[C@H]1Cl >> OCOC1(Cl)CC1  -3.0 ± 0.5  88.6 ± 0.5
CC1C2=C(C=CS2)N1O >> C/C=C1\SC=C\C1=N/O  -27.9 ± 0.6  17.8 ± 0.6
CC1C2=C(C=CS2)N1O >> C/C=C1/SC=C/C1=N\O  -26.6 ± 0.6  19.9 ± 0.6
CC1C2=C(C=CS2)N1O >> C[C@H]1N=C2C=CS[C@]21O  -27.6 ± 0.6  49.5 ± 0.6
CC1C2=C(C=CS2)N1O >> CC1=C2SC=CC2=N1.O  20.6 ± 0.7  55.2 ± 2.1
C=C(N)NC(C)(C)Cl >> C=C(N)N=C(C)C.Cl  14.7 ± 0.6  21.1 ± 0.6
C=C(N)NC(C)(C)Cl >> C/C(N)=N/C(C)(C)Cl  -11.4 ± 0.6  51.2 ± 0.6
C=C(N)NC(C)(C)Cl >> C=C([NH3+])[N-]C(C)(C)Cl  39.1 ± 0.6  52.7 ± 0.6
C=C(N)NC(C)(C)Cl >> C=C([NH-])[NH2+]C(C)(C)Cl  42.0 ± 0.6  53.3 ± 0.6
C=C(N)NC(C)(C)Cl >> C=C(C)Cl.CC(=N)N  12.1 ± 0.6  55.0 ± 0.6
C=C(N)NC(C)(C)Cl >> CC(=N)NC(C)(C)Cl  -8.3 ± 0.6  58.7 ± 0.6
C=C(N)NC(C)(C)Cl >> C=C(C)Cl.C=C(N)N  21.6 ± 0.6  78.2 ± 0.6
NC1=CC(F)(F)CC1=S >> N=C1[C@H]2C(F)(F)C[C@@]12S  52.0 ± 0.7  52.9 ± 0.6
NC1=CC(F)(F)CC1=S >> NC1=C(SF)CC(F)=C1  24.0 ± 0.7  69.4 ± 0.7
NC1=CC(F)(F)CC1=S >> NC12[C-]3CC(F)(F)C1[S+]32  66.6 ± 0.6  75.3 ± 0.7
NC1=CC(F)(F)CC1=S >> [NH2+]=C1CC(F)(F)C=C1[S-]  13.1 ± 0.7  78.4 ± 0.7
CCCBOCOC >> BOCOC.C=CC  32.9 ± 0.6  44.7 ± 0.6
CCCBOCOC >> CCCB=O.COC  -3.9 ± 0.6  68.2 ± 0.6
CCCBOCOC >> C.C=O.CCCB=O  -0.1 ± 0.6  83.8 ± 0.6
OCO/C=C/Br.Oc1ccco1 >> OCO[C@H]1[C@H](Br)[C@@H]2C=C[C@@]1(O)O2  -20.7 ± 0.8  22.5 ± 0.8
OCO/C=C/Br.Oc1ccco1 >> O=C1OC=C[C@H]1[C@@H](CBr)OCO  -38.4 ± 0.8  23.1 ± 0.8
OCO/C=C/Br.Oc1ccco1 >> O=C1CC=CO1.OCO/C=C/Br  -10.2 ± 0.8  37.3 ± 0.8
OCO/C=C/Br.Oc1ccco1 >> C=O.O[C@H]1C=C[C@H](O/C=C/Br)O1  11.7 ± 0.8  52.8 ± 0.9
OCO/C=C/Br.Oc1ccco1 >> O[C@H](O/C=C/Br)[C@]1(O)C=CCO1  -12.8 ± 0.8  61.6 ± 0.8
CC1(N)NCCN1 >> CC1=NCCN1.N  1.3 ± 0.5  51.2 ± 0.5
CC1(N)NCCN1 >> CC(=N)NCCN  -2.2 ± 0.5  52.0 ± 0.5
CC1(N)NCCN1 >> C/C(N)=N\CCN  0.2 ± 0.5  61.2 ± 0.5
CC1(N)NCCN1 >> C.NC1=NCCN1  -0.3 ± 0.5  73.5 ± 0.5
CC1(N)NCCN1 >> C=C(N)NCCN  10.0 ± 0.5  73.5 ± 0.5
CC1(N)NCCN1 >> C=C1NCCN1.N  13.7 ± 0.5  75.1 ± 0.5
CC1(N)NCCN1 >> CC1(N)N[CH-]C[NH2+]1  66.7 ± 0.5  79.2 ± 0.5
C=CN(C)C=C.CC1=C=CN=C1 >> C=C/[N+](C)=C\CC1[N-]C=C=C1C  -15.6 ± 2.2  4.5 ± 2.2
C=C1C/C1=C(\C)N >> C=CC(=C)C(C)=N  -27.2 ± 0.5  37.9 ± 2.1
C=C1C/C1=C(\C)N >> CC(=N)C1=C(C)C1  -0.4 ± 0.5  38.5 ± 0.5
C=C1C/C1=C(\C)N >> C=C([NH3+])[C-]1CC1=C  55.3 ± 0.5  76.7 ± 0.5
C=C1C/C1=C(\C)N >> C.C=C1CC1=C=N  29.2 ± 0.5  107.6 ± 2.1